Calculated reactions (electronic energies, gas phase; relative to separate molecules; machine-learned potential, ±3 kJ/mol)

reactant: O=C(S)Br.ON1C/C1=C/S
product: Br.O=C(S)S/C=C1/CN1O
barrier: 90 kJ/mol

reactant: O=C(S)Br.ON1C/C1=C/S
product: Br.O=C(S)ON1C/C1=C/S
barrier: 95 kJ/mol

reactant: O=C(S)Br.ON1C/C1=C/S
product: O=C(S)[C@]1([C@H](S)Br)CN1O
barrier: 125 kJ/mol

reactant: C/C=C(\O)C(N)(CO)N1CS1
product: CCC(=O)C(N)(CO)N1CS1
barrier: 182 kJ/mol

reactant: C/C=C(\O)C(N)(CO)N1CS1
product: C/C=C(\O)C(=N)CO.C1NS1
barrier: 222 kJ/mol

reactant: C/C=C(\O)C(N)(CO)N1CS1
product: C[C@H]1OC[C@](N)(N2CS2)[C@@H]1O
barrier: 350 kJ/mol

reactant: CO/C(C)=C(C)/C=N/O
product: C=C(OC)/C(C)=C\NO
barrier: 142 kJ/mol

reactant: CO/C(C)=C(C)/C=N/O
product: CO/C(C)=C(\C)C#N.O
barrier: 251 kJ/mol

reactant: CO/C(C)=C(C)/C=N/O
product: C=C=C(C)/C=N/O.CO
barrier: 322 kJ/mol